Easiest reactions found, calculated (gas phase, electronic energies; reactants and products apart; closed-shell steps only; machine-learned potential, ±0.8 kcal/mol)

CC(=O)N1CS1.P[C@@]12CN[C@@H]1C2
  C1SN1P[C@@]12CN[C@@H]1C2.CC=O   ΔE = 4.1 kcal/mol, Ea = 55.7 kcal/mol
  C[C@H](OP[C@@]12CN[C@@H]1C2)N1CS1   ΔE = -16.4 kcal/mol, Ea = 56.7 kcal/mol  (addition)